Loss of methanethiol, calculated reaction energy and barrier (gas phase, no zero-point energy; products apart; closed-shell steps only)

(reaction energy, barrier; kJ/mol)
CSC(N)CSN | CS.N=CCSN | 80 ± 2 | 194 ± 2
CC[C@](C)(CF)[C@H](O)SC | CCC(C)(C=O)CF.CS | 51 ± 3 | 195 ± 3
C=C=CC(C)(O)SC | C=C=CC(C)=O.CS | 33 ± 2 | 185 ± 2
CSC1(C)NCOCS1 | CC1=NCOCS1.CS | 41 ± 3 | 180 ± 3
C=C=CC(C)(O)SC | C=C=C=C(C)O.CS | 115 ± 2 | 275 ± 2
C=C=CC(C)(O)SC | C#C/C=C(\C)O.CS | 74 ± 2 | 220 ± 2
CS[C@]1(O)C[Si@@H](N)C(O)=N1 | CS.N[SiH]1CC(O)=NC1=O | 39 ± 3 | 225 ± 3
CS[C@]1(O)C[Si@@H](N)C(O)=N1 | CS.N[SiH]1CC(=O)N=C1O | 31 ± 3 | 177 ± 3
CS[C@]1(C)CS[C@@H](C)C1 | CC1=CSC(C)C1.CS | 82 ± 3 | 268 ± 3
CS[C@]1(C)CS[C@@H](C)C1 | CC1=CC(C)SC1.CS | 84 ± 3 | 298 ± 9